Calculated reaction energies (gas phase, no zero-point energy; relative to separate molecules; products apart, ions in contact; closed-shell steps only; from a machine-learned potential, ±0.6 kcal/mol)

CCC(CN)[C:1](O)([OH:2])[OH:3]>>CCC(CN)[C:1](O)=[O:3].[OH2:2]
broken C1–O2, O3–H4; formed O2–H4
ΔE = +1 kcal/mol

CC[CH:1]([CH2:2][NH2:3])[C:4](O)(O)[OH:5]>>CC[CH:1]=[CH2:2].O[C:4](O)=[O:5].[NH3:3]
broken C1–C4, C2–N3, O5–H6; formed N3–H6
ΔE = +15 kcal/mol

CC[CH:1](C(O)(O)O)[CH2:2][NH2:3]>>CC[C:1](C(O)(O)O)=[CH2:2].[NH3:3]
broken C1–H4, C2–N3; formed N3–H4
ΔE = +20 kcal/mol

CC[CH:1](CN)[C:2](O)(O)[OH:3]>>CC[CH2:1]CN.O[C:2](O)=[O:3]
broken C1–C2, O3–H4; formed C1–H4
ΔE = +1 kcal/mol

CC[CH:1](C(O)(O)O)[CH2:2][NH2:3]>>CC[CH2:1]C(O)(O)O.[CH2:2]=[NH:3]
broken C1–C2, N3–H4; formed C1–H4
ΔE = +27 kcal/mol

* * *

COC(C)(C)C[O:1][CH:2](CO)[CH3:3]>>COC(C)(C)C[OH:1].OC[CH:2]=[CH2:3]
broken O1–C2, C3–H4; formed O1–H4
ΔE = +20 kcal/mol

COC(C)(C)CO[CH:1](C)[CH2:2][OH:3]>>COC(C)(C)CO[C:1](C)=[CH2:2].[OH2:3]
broken C1–H4, C2–O3; formed O3–H4
ΔE = +8 kcal/mol

CC(CO)OC[C:3](C)(C)[O:2][CH3:1]>>CC(CO)OC[CH:3](C)C.[CH2:1]=[O:2]
broken C1–H4, O2–C3; formed C3–H4
ΔE = +13 kcal/mol

* * *

O=P(O)(O[SiH2-:1](Cl)[F:2])[OH:3]>>O=P(O)(O[SiH2:1]Cl)[O-:3].[FH:2]
broken Si1–F2, O3–H4; formed F2–H4
ΔE = +13 kcal/mol

O=P(O)([O:1][SiH2-](F)Cl)[OH:2]>>O=P(O)([OH+:1][SiH2-](F)Cl)[O-:2]
broken O2–H3; formed O1–H3
ΔE = +19 kcal/mol

O=P(O[SiH2-](F)Cl)([OH:1])[OH:2]>>[O-]P(O[SiH2-](F)Cl)(=[O:1])[OH2+:2]
broken O1–H3; formed O2–H3
ΔE = +29 kcal/mol

* * *

ClC1C[BH:1]N1.F[C:3]#[CH:2]>>F/[CH:3]=[CH:2]/[B:1]1CC(Cl)N1
broken B1–H4; formed B1–C2, H4–C3
ΔE = -69 kcal/mol

ClC1C[BH:1][NH:2]1.F[C:4]#[CH:3]>>F[C:4]1=[CH:3][BH:1]CC(Cl)[NH:2]1
broken B1–N2; formed B1–C3, N2–C4
ΔE = -62 kcal/mol

ClC1N[BH:2][CH2:1]1.F[C:4]#[CH:3]>>F[C:4]1=[CH:3][BH:2]NC(Cl)[CH2:1]1
broken C1–B2; formed C1–C4, B2–C3
ΔE = -86 kcal/mol

* * *

N[CH:3](/C(O)=C\[OH:4])[B:2](O)[BH2:1]>>N/[CH:3]=C(\O)C=[O:4].[OH+]=[B:2][BH3-:1]
broken B2–C3, O4–H5; formed B1–H5
ΔE = +12 kcal/mol

BB(O)C([NH2:1])/[C:2](O)=[CH:3]\O>>BB(O)[C@H]1[NH:1][C@:2]1(O)[CH2:3]O
broken N1–H4; formed N1–C2, C3–H4
ΔE = +5 kcal/mol

* * *

CCOC(S[SH:2])=[CH2:1]>>CCOC(=S=[S:2])[CH3:1]
broken S2–H3; formed C1–H3
ΔE = -2 kcal/mol

SSC(=[CH2:1])[O:2][CH2:3][CH3:4]>>SSC([CH3:1])=[O:2].[CH2:3]=[CH2:4]
broken O2–C3, C4–H5; formed C1–H5
ΔE = +1 kcal/mol

CCOC(=[CH2:1])[S:2][SH:3]>>CCOC([CH2:1][SH:3])=[S:2]
broken S2–S3; formed C1–S3
ΔE = -11 kcal/mol

C=C(S[SH:3])[O:1][CH2:2]C>>C=C(S[S:3][CH2:2]C)[OH:1]
broken O1–C2, S3–H4; formed O1–H4, C2–S3
ΔE = -11 kcal/mol

C[CH2:3][O:2]C(SS)=[CH2:1]>>C[CH2:3][CH2:1]C(SS)=[O:2]
broken O2–C3; formed C1–C3
ΔE = -26 kcal/mol

C=C(SS)[O:1][CH2:2][CH3:3]>>C=C(SS)[OH:1].[CH2:2]=[CH2:3]
broken O1–C2, C3–H4; formed O1–H4
ΔE = +18 kcal/mol